Easiest reactions found, calculated (electronic energies, gas phase; relative to separate molecules)

Reactions of C/C=C/N=S.CN[C@]12N[C@H]1S2
- C[C@@H](/C=N\S)N(C)[C@]12N[C@H]1S2: ΔE -25.6 ± 2.1 kcal/mol; Ea = 8.0 ± 2.1 kcal/mol
- CC/C=N\SN(C)[C@]12N[C@H]1S2: ΔE -27.1 ± 2.1 kcal/mol; Ea = 18.9 ± 2.2 kcal/mol


Reactions of C/[O+]=C/C=C/CCN
- COC=C=CCC[NH3+]: ΔE 6.9 ± 0.6 kcal/mol; Ea = 23.1 ± 0.6 kcal/mol
- CO/C=C/C=C\C[NH3+]: ΔE -6.7 ± 0.6 kcal/mol; Ea = 30.4 ± 0.6 kcal/mol
- C=CCC/[NH+]=C/OC: ΔE -14.8 ± 0.6 kcal/mol; Ea = 77.9 ± 0.6 kcal/mol
- C=[NH+]C(/C=C/C)OC: ΔE -1.8 ± 0.6 kcal/mol; Ea = 120.1 ± 0.6 kcal/mol